Calculated relative energies of isomers, kcal/mol (gas phase, electronic energies; best shapes found; machine-learned potential, ±0.6 kcal/mol)

isomer,energy
C=C1N=C(OC)[C]O1,0
CC(=C=O)OC1=NC1,5
COC#COC1=NC1,53